Reactions found by calculation (electronic energies, gas phase; products apart)

reactant: N[C:2](C=[S:3])(N[NH2:1])[C:4](=C=CO)[OH:5]
product: N/[C:2](=C/[SH:3])N[NH2:1].OC=C=[C:4]=[O:5]
bonds: broken N1–H6, C2–C4, O5–H7; formed N1–H7, S3–H6
reaction energy: -2 ± 3 kJ/mol
barrier: 154 ± 3 kJ/mol

reactant: N[NH:1][C:2](C=S)(C(O)=C=CO)[NH2:3]
product: N[NH2:1].OC=C=C(O)[C:2](C=S)=[NH:3]
bonds: broken N1–C2, N3–H4; formed N1–H4
reaction energy: 50 ± 3 kJ/mol
barrier: 203 ± 3 kJ/mol

reactant: NN[C:1](C=S)([NH2:2])[C:3](O)=C=[CH:4]O
product: NN[C:1](C=S)=[NH:2].O[C:3]#C[CH2:4]O
bonds: broken C1–C3, N2–H5; formed C4–H5
reaction energy: 93 ± 3 kJ/mol
barrier: 228 ± 3 kJ/mol

reactant: N[NH:1][C:2](C=S)(C(O)=C=CO)[NH2:3]
product: N/[N:1]=[C:2](/C=S)C(O)=C=CO.[NH3:3]
bonds: broken N1–H4, C2–N3; formed N3–H4
reaction energy: -9 ± 3 kJ/mol
barrier: 249 ± 3 kJ/mol

reactant: C[C:1]1=C[N:2]2C1(N=O)[O:3]2
product: C[C@:1]12C=[N:2][C@@]1(N=O)[O:3]2
bonds: broken N2–O3; formed C1–O3
reaction energy: -97 ± 2 kJ/mol
barrier: 9 ± 2 kJ/mol

reactant: CC1=C[N:1]2O[C:2]12N=O
product: Cc1c[n:1]o[c:2]1N=O
bonds: broken N1–C2
reaction energy: -284 ± 2 kJ/mol
barrier: 96 ± 9 kJ/mol

reactant: O=C/[CH:5]=[CH:4]\[BH2-:3]C1C(=[NH2+:1])OC[S:2]1
product: O=C[CH2:5][CH2:4][BH-:3]1C2C(=[NH:1])OC[S+:2]21
bonds: broken N1–H6, B3–H7; formed S2–B3, H6–C5, C4–H7
reaction energy: -70 ± 3 kJ/mol
barrier: 157 ± 3 kJ/mol

reactant: CO[C@H](Cl)[C@@:1](C)([SH:2])[O:3]C
product: COC(Cl)[C:1](C)=[S:2].C[OH:3]
bonds: broken C1–O3, S2–H4; formed O3–H4
reaction energy: 60 ± 3 kJ/mol
barrier: 166 ± 3 kJ/mol

reactant: CO[C@H:1](Cl)[C@:2](C)(OC)[SH:3]
product: CO/[C:1](Cl)=[C:2](/C)OC.[SH2:3]
bonds: broken C1–H4, C2–S3; formed S3–H4
reaction energy: 101 ± 3 kJ/mol
barrier: 247 ± 3 kJ/mol

reactant: CO[C@H](Cl)[C@:1](S)([CH3:2])[O:3]C
product: COC(Cl)[C:1](S)=[CH2:2].C[OH:3]
bonds: broken C1–O3, C2–H4; formed O3–H4
reaction energy: 78 ± 3 kJ/mol
barrier: 294 ± 3 kJ/mol

reactant: CO[C@H](Cl)[C@@:1](C)([SH:2])[O:3][CH3:4]
product: COC(Cl)[C:1](C)=[O:3].[SH:2][CH3:4]
bonds: broken C1–S2, O3–C4; formed S2–C4
reaction energy: 5 ± 3 kJ/mol
barrier: 320 ± 3 kJ/mol

reactant: CO[C@@:5](C)([C@H:3]([O:2][CH3:1])[Cl:4])[SH:6]
product: CO[C:5](C)([CH:3]=[O:2])[Cl:4].[CH3:1][SH:6]
bonds: broken C1–O2, C3–Cl4, C5–S6; formed C1–S6, Cl4–C5
reaction energy: 21 ± 3 kJ/mol
barrier: 348 ± 3 kJ/mol

reactant: C=C1CC1C([PH2:1])=[S:2]
product: C=C1CC1C(=[PH:1])[SH:2]
bonds: broken P1–H3; formed S2–H3
reaction energy: 6 ± 2 kJ/mol
barrier: 149 ± 2 kJ/mol

reactant: PC([CH:3]1C[C:2]1=[CH2:1])=[S:4]
product: P/C(=[CH:3]\C[C:2]#[CH:1])[SH:4]
bonds: broken C1–H5, C2–C3; formed S4–H5
reaction energy: 4 ± 2 kJ/mol
barrier: 171 ± 2 kJ/mol

reactant: C=C1CC1[C:1]([PH2:2])=[S:3]
product: C=C1C[C@H]1[C@@H:1]1[PH:2][S:3]1
bonds: broken P2–H4; formed C1–H4, P2–S3
reaction energy: -59 ± 2 kJ/mol
barrier: 183 ± 9 kJ/mol

reactant: C=C1C[CH:1]1C(P)=[S:2]
product: C=C1C/[C:1]1=C(\P)[SH:2]
bonds: broken C1–H3; formed S2–H3
reaction energy: 43 ± 2 kJ/mol
barrier: 248 ± 2 kJ/mol

reactant: PC(=S)[CH:3]1C[C:2]1=[CH2:1]
product: PC(=S)[CH2:3]C[C:2]#[CH:1]
bonds: broken C1–H4, C2–C3; formed C3–H4
reaction energy: -8 ± 2 kJ/mol
barrier: 301 ± 9 kJ/mol

reactant: S=C(C1C[C:2]1=[CH2:1])[PH2:3]
product: S=C1[C@H]2C[C@H:2]2[CH2:1][PH:3]1
bonds: broken P3–H4; formed C1–P3, C2–H4
reaction energy: -140 ± 2 kJ/mol
barrier: 389 ± 2 kJ/mol

reactant: O=[c:1]1o[cH:2]c(F)[o:3]1
product: O=[C:1]1O[CH:2]1C(F)=[O:3]
bonds: broken C1–O3; formed C1–C2
reaction energy: 43 ± 2 kJ/mol
barrier: 200 ± 2 kJ/mol

reactant: O=c1o[cH:1][c:2](F)o1
product: O=C1O[C:1][CH:2](F)O1
bonds: broken C1–H3; formed C2–H3
reaction energy: 175 ± 2 kJ/mol
barrier: 274 ± 2 kJ/mol

reactant: O=[c:1]1o[c:3](F)c[o:2]1
product: O=[C:1]1O[C:3]1(F)C=[O:2]
bonds: broken C1–O2; formed C1–C3
reaction energy: 115 ± 2 kJ/mol
barrier: 289 ± 2 kJ/mol